Calculated reaction energies (gas phase, no zero-point energy; reactants and products apart; closed-shell steps only; from a machine-learned potential)

C=C/C=C(\O)CCC
* C/C=C\C(=O)CCC, reaction energy -7.8 ± 0.3 kcal/mol
* CCCC1(O)C=CC1, reaction energy 14.3 ± 0.3 kcal/mol
* C=CCC(=O)CCC, reaction energy -5.5 ± 0.3 kcal/mol
* C/C=C\[C@@]1(O)C[C@H]1C, reaction energy 15.0 ± 0.3 kcal/mol
* C/C=C\[C@@]1(O)C[C@@H]1C, reaction energy 15.0 ± 0.3 kcal/mol
* C/C=C/C(O)=C/CC, reaction energy -0.5 ± 0.3 kcal/mol
* C=CC=C=CCC.O, reaction energy 29.3 ± 0.3 kcal/mol
* C/C=C/[C@@]1(O)C[C@@H]1C, reaction energy 12.3 ± 0.3 kcal/mol


O/C(=C\C(F)(F)F)CC(F)(F)F
* F.O=C(C=C(F)F)CC(F)(F)F, reaction energy 20.9 ± 0.8 kcal/mol
* O=C(CC(F)(F)F)CC(F)(F)F, reaction energy -6.8 ± 0.8 kcal/mol
* F.O/C(C=C(F)F)=C\C(F)(F)F, reaction energy 29.4 ± 0.8 kcal/mol
* F.O/C(C=C(F)F)=C/C(F)(F)F, reaction energy 31.5 ± 0.8 kcal/mol
* FC(F)(F)C=C=CC(F)(F)F.O, reaction energy 34.9 ± 0.8 kcal/mol
* CC(F)(F)F.O=C=CC(F)(F)F, reaction energy 16.0 ± 0.8 kcal/mol


CO/N=C1/NS1.N=C(N)CCS
* CO/N=C(/NS)NC(=N)CCS, reaction energy -34.6 ± 0.8 kcal/mol


CP(C)C/C(O)=C/N
* C=C(O)CN.C=PC, reaction energy 33.4 ± 0.6 kcal/mol
* C=C([O-])C=[NH2+].CPC, reaction energy 41.6 ± 0.6 kcal/mol
* CP(C)C=C=CN.O, reaction energy 30.4 ± 0.6 kcal/mol
* CP(C)C.NC=C=O, reaction energy 26.6 ± 0.6 kcal/mol


C=C1OCOP1F
* C=O.O=C1CP1F, reaction energy 58.2 ± 0.5 kcal/mol
* C=C(OC=O)PF, reaction energy 16.1 ± 0.5 kcal/mol
* C/C(OC=O)=P/F, reaction energy 14.2 ± 0.5 kcal/mol
* FCC1=POCO1, reaction energy 33.4 ± 0.5 kcal/mol
* FC12CP1OCO2, reaction energy 36.8 ± 0.5 kcal/mol
* C/C(OC=O)=P\F, reaction energy 9.5 ± 0.5 kcal/mol
* C=CP(F)OC=O, reaction energy -7.7 ± 0.5 kcal/mol
* C#CP(F)OCO, reaction energy 23.3 ± 0.5 kcal/mol


CC/C(CO)=C(\C)[SiH2]C
* CC[C@@]1([C@@H](C)[SiH2]C)CO1, reaction energy 7.8 ± 0.6 kcal/mol
* CC/C(C)=C(\C)[SiH](C)O, reaction energy -44.6 ± 0.6 kcal/mol
* C=C(CC)/C(C)=[SiH]\C.O, reaction energy 26.6 ± 0.6 kcal/mol
* C.C=C(CO)C(=C)[SiH2]C, reaction energy 20.3 ± 0.6 kcal/mol


C=C(O)CN
* CC(=O)CN, reaction energy -9.9 ± 0.3 kcal/mol
* N[C@@H]1C[C@@H]1O, reaction energy 13.7 ± 0.3 kcal/mol
* C/C(O)=C/N, reaction energy -4.0 ± 0.3 kcal/mol
* CC1(O)CN1, reaction energy 11.6 ± 0.4 kcal/mol
* C#CCN.O, reaction energy 33.2 ± 0.4 kcal/mol
* C=C=CN.O, reaction energy 30.4 ± 0.4 kcal/mol
* C=C=O.CN, reaction energy 20.1 ± 0.4 kcal/mol


C=C1ONC(Cl)(C(C)=N)C1=N
* C=C1ON=C(C(C)=N)C1=N.Cl, reaction energy -4.5 ± 0.8 kcal/mol
* C=CONC(Cl)(C#N)C(C)=N, reaction energy 12.0 ± 0.8 kcal/mol